Computed reactant, transition state and product (gas phase, no zero-point energy; ±0.7 kcal/mol)

C=COCC(Cl)SCC → C=C(Cl)SCC.CC=O (loss of acetaldehyde)

Reactant (Å):
C 2.475 0.456 -3.163
C 2.362 0.523 -1.841
O 1.801 1.597 -1.219
C 1.268 1.316 0.056
C -0.040 0.545 -0.026
Cl -1.262 1.524 -0.900
S -0.548 0.113 1.637
C -1.979 -0.926 1.259
C -2.596 -1.411 2.560
H 2.079 1.236 -3.796
H 2.986 -0.380 -3.611
H 2.744 -0.249 -1.180
H 1.099 2.273 0.543
H 1.979 0.730 0.647
H 0.083 -0.358 -0.622
H -1.650 -1.763 0.645
H -2.687 -0.330 0.686
H -3.472 -2.023 2.349
H -2.910 -0.570 3.177
H -1.890 -2.009 3.131

Transition state (Å), 47 kcal/mol above it:
C 1.098 -0.041 -1.892
C 2.298 0.341 -1.297
O 2.489 1.546 -0.943
C 1.207 2.014 0.442
C 0.032 1.272 0.226
Cl -1.250 2.139 -0.648
S -0.499 0.215 1.541
C -1.415 -1.047 0.621
C -2.187 -1.907 1.610
H 0.561 0.690 -2.487
H 0.936 -1.083 -2.132
H 2.979 -0.430 -0.920
H 1.250 3.047 0.141
H 1.865 1.700 1.236
H 0.435 0.399 -0.713
H -0.716 -1.646 0.039
H -2.092 -0.534 -0.060
H -2.737 -2.681 1.079
H -2.897 -1.303 2.171
H -1.516 -2.392 2.318

Product (Å), at 1 kcal/mol:
C 1.182 0.007 -2.407
C 2.500 0.364 -1.797
O 3.009 1.457 -1.860
C 1.056 1.949 0.783
C -0.190 1.475 0.783
Cl -1.321 2.018 -0.426
S -0.805 0.414 2.032
C -1.600 -0.881 1.046
C -2.256 -1.873 1.993
H 0.742 0.868 -2.901
H 1.323 -0.809 -3.116
H 3.015 -0.453 -1.259
H 1.375 2.690 0.066
H 1.760 1.584 1.515
H 0.510 -0.353 -1.627
H -0.845 -1.370 0.431
H -2.336 -0.414 0.396
H -2.758 -2.651 1.421
H -2.997 -1.378 2.618
H -1.521 -2.347 2.641

Bond lengths, start to saddle to product (Å; atoms in order): O3-C4 1.41, 1.94, 3.32; C5-H15 1.09, 1.34, 3.11; C1-H15 3.58, 1.42, 1.09


COC(C)(N)C(C)=C=CO → COC(C)(N)/C(C)=C\C=O ([1,3] hydrogen shift)

Reactant (Å):
C 0.904 0.524 -2.053
O -0.096 -0.378 -1.612
C -0.811 0.007 -0.462
C -1.890 -1.059 -0.314
N -1.343 1.350 -0.670
C 0.061 0.004 0.799
C -0.405 0.820 1.977
C 1.137 -0.742 0.856
C 2.210 -1.490 0.886
O 3.481 -1.086 0.559
H 1.586 0.795 -1.246
H 1.456 -0.002 -2.826
H 0.470 1.436 -2.461
H -2.537 -1.042 -1.190
H -2.491 -0.869 0.575
H -1.431 -2.040 -0.228
H -2.003 1.316 -1.438
H -1.855 1.663 0.144
H 0.199 0.600 2.853
H -0.325 1.886 1.760
H -1.448 0.604 2.217
H 2.188 -2.529 1.179
H 3.447 -0.158 0.316

Transition state (Å), 46 kcal/mol above it:
C 0.879 0.539 -2.021
O 0.017 -0.457 -1.483
C -0.712 -0.070 -0.335
C -1.590 -1.278 -0.016
N -1.486 1.119 -0.669
C 0.196 0.207 0.873
C -0.241 1.268 1.836
C 1.332 -0.484 1.098
C 1.906 -1.485 0.282
O 3.169 -1.475 0.489
H 1.673 0.799 -1.318
H 1.315 0.102 -2.915
H 0.327 1.440 -2.277
H -2.263 -1.463 -0.853
H -2.180 -1.089 0.880
H -0.978 -2.162 0.151
H -2.171 0.868 -1.371
H -1.992 1.462 0.134
H 0.434 1.292 2.686
H -0.248 2.248 1.357
H -1.254 1.075 2.200
H 1.493 -2.223 -0.396
H 2.875 -0.621 1.290

Product (Å), at -23 kcal/mol:
C 0.820 0.594 -2.095
O 0.004 -0.429 -1.541
C -0.663 -0.097 -0.341
C -1.471 -1.342 0.011
N -1.504 1.064 -0.615
C 0.292 0.223 0.812
C -0.134 1.298 1.768
C 1.438 -0.443 1.042
C 2.014 -1.551 0.265
O 3.072 -2.060 0.586
H 1.612 0.889 -1.404
H 1.265 0.165 -2.988
H 0.232 1.471 -2.356
H -2.184 -1.540 -0.788
H -2.013 -1.187 0.943
H -0.819 -2.205 0.127
H -2.160 0.801 -1.342
H -2.050 1.321 0.195
H 0.585 1.396 2.577
H -0.227 2.255 1.258
H -1.106 1.066 2.210
H 1.463 -1.909 -0.612
H 2.037 -0.169 1.904

Bond lengths, start to saddle to product (Å; atoms in order): O10-H23 0.96, 1.21, 2.53; C8-H23 2.44, 1.56, 1.08